Computed reactions, easiest found (gas phase, electronic energies; reactants and products apart; machine-learned potential)

{
  "reactant": "C=CC/C=C\\O.CS",
  "reactions_kcal_mol": [
    {
      "product": "CSCCC/C=C\\O",
      "barrier": 49.8,
      "reaction_energy": -22.2,
      "error": 0.6,
      "type": "addition"
    },
    {
      "product": "C=CCC(CO)SC",
      "barrier": 50.8,
      "reaction_energy": -19.5,
      "error": 0.6,
      "type": "addition"
    }
  ]
}

* * *

{
  "reactant": "CS.O/C=C/C1CC1",
  "reactions_kcal_mol": [
    {
      "product": "CS.O=CCC1CC1",
      "barrier": 27.9,
      "reaction_energy": -7.8,
      "error": 0.6
    },
    {
      "product": "CSC(O)CC1CC1",
      "barrier": 42.4,
      "reaction_energy": -23.5,
      "error": 0.6,
      "type": "addition"
    },
    {
      "product": "CSC(CO)C1CC1",
      "barrier": 52.4,
      "reaction_energy": -21.2,
      "error": 2.1,
      "type": "addition"
    }
  ]
}

* * *

{
  "reactant": "CS.O/C=C\\O",
  "reactions_kcal_mol": [
    {
      "product": "CSC(O)CO",
      "barrier": 44.2,
      "reaction_energy": -21.8,
      "error": 0.4,
      "type": "addition"
    },
    {
      "product": "CO/C=C\\O.S",
      "barrier": 71.8,
      "reaction_energy": 6.8,
      "error": 0.5
    }
  ]
}